Computed reactant, transition state and product (electronic energies, gas phase; from a machine-learned potential, ±0.03 eV)

C=C1CCCC(ON)C1 → C=CC(CC(=C)C)ON

Start (Å)
C 0.07 -0.22 2.44
C 0.02 0.45 1.29
C -1.12 1.38 0.93
C -1.36 1.38 -0.59
C -1.05 0.00 -1.17
C 0.44 -0.31 -1.04
O 0.52 -1.74 -1.01
N 1.89 -2.13 -1.14
C 1.05 0.32 0.22
H -0.72 -0.13 3.18
H 0.90 -0.87 2.67
H -2.02 1.06 1.45
H -0.89 2.39 1.26
H -0.72 2.12 -1.07
H -2.39 1.66 -0.81
H -1.36 -0.08 -2.21
H -1.59 -0.76 -0.60
H 0.99 0.04 -1.92
H 2.02 -2.79 -0.38
H 1.90 -2.70 -1.99
H 1.42 1.31 -0.05
H 1.91 -0.27 0.53

Saddle point (Å), 2.77 eV above the start
C -0.64 -0.63 1.73
C 0.06 0.59 1.40
C -0.85 1.65 0.99
C -1.44 1.23 -0.53
C -1.00 -0.09 -0.95
C 0.45 -0.26 -0.95
O 0.76 -1.63 -1.12
N 2.15 -1.75 -1.46
C 1.13 0.37 0.43
H -1.49 -0.52 2.40
H -0.02 -1.49 1.97
H -1.71 1.75 1.66
H -0.37 2.62 0.87
H -0.98 2.01 -1.14
H -2.52 1.35 -0.56
H -1.65 -0.86 -1.34
H -1.10 -0.84 0.66
H 0.94 0.33 -1.73
H 2.49 -2.46 -0.82
H 2.14 -2.18 -2.38
H 1.65 1.28 0.14
H 1.87 -0.38 0.73

Product (Å), 0.80 eV from the start
C 0.06 -1.06 2.00
C 0.03 0.34 1.45
C -0.68 1.31 2.04
C -1.38 1.41 -2.36
C -1.10 0.58 -1.36
C 0.28 0.07 -1.09
O 0.17 -1.35 -1.09
N 1.49 -1.92 -1.04
C 0.86 0.61 0.22
H -0.49 -1.13 2.94
H 1.09 -1.38 2.18
H -1.26 1.11 2.93
H -0.69 2.31 1.64
H -0.61 1.74 -3.05
H -2.38 1.79 -2.52
H -1.88 0.26 -0.68
H -0.38 -1.76 1.28
H 0.95 0.37 -1.90
H 1.49 -2.48 -0.20
H 1.48 -2.58 -1.81
H 0.98 1.69 0.09
H 1.85 0.18 0.34

Bond lengths, start to saddle to product (Å; atoms in order): C3–C4 1.54, 1.69, 4.46; C5–H17 1.09, 1.78, 3.61; C1–H17 3.51, 1.18, 1.09